Easiest reactions found, calculated (gas phase, no zero-point energy; reactants and products apart; closed-shell steps only; machine-learned potential)

Reactions of O[C@H]1[C@H]2CN1C[C@@H]2F

| product | barrier (kcal/mol) | reaction energy (kcal/mol) |
|---|---|---|
| O=C[C@H]1CNC[C@@H]1F | 47.1 ± 2.1 | -23.6 ± 0.6 |
| OC(F)N1CC=CC1 | 49.4 ± 0.6 | -23.0 ± 0.6 |

Reactions of C=CCC(C)(F)CN=C

| product | barrier (kcal/mol) | reaction energy (kcal/mol) |
|---|---|---|
| C=CCC(=C)CN=C.F | 58.3 ± 0.6 | 19.1 ± 0.6 |
| C=C/C=C(\C)CN=C.F | 59.2 ± 0.6 | 13.5 ± 0.7 |
| C=C/C=C(\C)F.C=NC | 61.0 ± 0.6 | 23.2 ± 0.6 |
| C=CC.C=NCC(=C)F | 66.3 ± 0.6 | 28.5 ± 0.6 |
| C=NC[C@@]1(F)C[C@H](C)C1 | 99.0 ± 0.7 | 2.3 ± 0.6 |

Reactions of FC(Cl)=C=C=C1C2CN12

| product | barrier (kcal/mol) | reaction energy (kcal/mol) |
|---|---|---|
| C=CN=C=C=C=C(F)Cl | 23.7 ± 2.1 | -30.7 ± 0.6 |
| C=NC=C=C=C=C(F)Cl | 30.5 ± 2.1 | -26.2 ± 0.6 |
| FC(Cl)=C=C=C=C1CN1 | 53.8 ± 0.7 | -8.4 ± 0.7 |

Reactions of C=C=C=C(C)C/C=C/S

| product | barrier (kcal/mol) | reaction energy (kcal/mol) |
|---|---|---|
| C[C@]12C#CC[C@H](S)[C@H]1C2 | 44.0 ± 0.6 | 18.3 ± 0.6 |

Reactions of CC/C=C(\S)B(C)C(C)C

| product | barrier (kcal/mol) | reaction energy (kcal/mol) |
|---|---|---|
| CC/C=C(\B(C)S)C(C)C | 39.7 ± 0.7 | -20.0 ± 0.7 |
| CC/C=C(/C)B(S)C(C)C | 40.8 ± 0.7 | -17.1 ± 0.7 |
| CBC(C)C.CCC=C=S | 48.0 ± 0.7 | 39.2 ± 0.7 |
| CCC(C=S)B(C)C(C)C | 53.7 ± 0.7 | 4.7 ± 0.7 |
| C.C=CC(=S)B(C)C(C)C | 66.4 ± 0.7 | 17.4 ± 0.7 |
| CB(C(C)C)C(S)C1CC1 | 86.4 ± 0.7 | 15.8 ± 0.7 |

Reactions of CC(=S)[C@H](C)[C@@H](O)C#CCO

| product | barrier (kcal/mol) | reaction energy (kcal/mol) |
|---|---|---|
| C=CC(C)=S.OC=C=CCO | 53.1 ± 0.8 | 22.1 ± 0.8 |
| CC(=S)[C@H](C)[C@H]1O/C1=C/CO | 78.8 ± 0.8 | 3.3 ± 0.8 |
| C#CCO.CC(=S)C(C)C=O | 83.7 ± 0.8 | 16.9 ± 0.8 |

Reactions of C=C1[C@@H](C)CN[C@H]1C

| product | barrier (kcal/mol) | reaction energy (kcal/mol) |
|---|---|---|
| C=CC(=C)C(C)CN | 69.7 ± 0.6 | 11.6 ± 0.6 |
| C=NC(C)C(=C)CC | 108.5 ± 0.6 | 13.3 ± 0.6 |

Reactions of C=C([SiH3])C(CC)C[SiH2]C

| product | barrier (kcal/mol) | reaction energy (kcal/mol) |
|---|---|---|
| CC[C@H]1C[Si@@H](C)C[C@H]1[SiH3] | 58.4 ± 0.6 | -21.0 ± 0.6 |
| C=C([SiH3])C(=C)CC.C[SiH3] | 86.8 ± 0.7 | 27.4 ± 0.6 |
| CC[C@H]1C[SiH2]C[C@]1(C)[SiH3] | 91.8 ± 0.6 | -11.3 ± 0.6 |
| CC[C@H]1C[SiH2]CC[C@@H]1[SiH3] | 93.2 ± 0.6 | -13.0 ± 0.6 |

Reactions of C=C=C(SC)C(N)N

| product | barrier (kcal/mol) | reaction energy (kcal/mol) |
|---|---|---|
| C=S.CC#CC(N)N | 44.2 ± 0.6 | 27.0 ± 0.6 |
| CC#CSC.N=CN | 44.4 ± 0.6 | 9.1 ± 0.6 |
| C=C=C(C=N)SC.N | 55.4 ± 0.6 | 10.4 ± 0.6 |
| C#C/C(=C/N)SC.N | 62.9 ± 0.6 | 9.6 ± 0.6 |

Reactions of CC1(S)OOO1.CN1CPC1

| product | barrier (kcal/mol) | reaction energy (kcal/mol) |
|---|---|---|
| C=[N+](C)CPOOC(C)([O-])S | 34.8 ± 2.2 | -19.5 ± 2.1 |

Reactions of CN1[SiH2]P(CS)OC1(C)C

| product | barrier (kcal/mol) | reaction energy (kcal/mol) |
|---|---|---|
| CN1[SiH2][PH]2(CS2)OC1(C)C | 25.7 ± 0.7 | 9.7 ± 0.8 |
| C=C(C)N(C)[SiH2]P(O)CS | 40.7 ± 0.8 | 8.6 ± 0.7 |
| CN1[SiH2]SCPOC1(C)C | 50.2 ± 0.7 | -16.2 ± 0.7 |
| CN([SiH2]/P=C/S)C(C)(C)O | 58.5 ± 0.7 | 19.7 ± 0.7 |
| C=C(C)OP(CS)[SiH2]NC | 73.7 ± 0.7 | 15.7 ± 0.7 |
| C=NC(C)(C)OP([SiH3])CS | 76.1 ± 0.7 | 30.6 ± 0.7 |
| CN1[SiH](CS)POC1(C)C | 91.7 ± 0.7 | -5.4 ± 0.7 |

Reactions of C/C=C(\C#CP)CN

| product | barrier (kcal/mol) | reaction energy (kcal/mol) |
|---|---|---|
| C/C=C(/CN)C1=[PH]=C1 | 49.9 ± 2.1 | 4.9 ± 0.6 |
| C=CC(=C=CP)CN | 52.1 ± 0.6 | 5.5 ± 0.6 |
| C=N.CC=C=C=CP | 59.5 ± 0.6 | 37.3 ± 0.6 |
| C/C=C1/CNC=C1P | 82.3 ± 2.1 | -23.3 ± 0.6 |
| CCC1=C=C(P)NC1 | 89.3 ± 0.6 | 22.8 ± 0.6 |